Loss of hydrogen fluoride, calculated barrier (gas phase, no zero-point energy; closed-shell steps only; ±0.6 kcal/mol)

(barrier; kcal/mol)
CN1OCC1F | CN1C=CO1.F | 48.7
CP(C)CC(F)CF | CP(C)/C=C/CF.F | 61.2
C[C@@H]1CC[C@@](C)(F)ON1 | CC(=N)CCC(C)=O.F | 61.3
N/C(F)=C\F | F.N=C=CF | 65.8
FC(F)COCC1CO1 | F.F/C=C/OCC1CO1 | 72.4
C=C[C@@H](F)[C@@H](CC)C(F)=C=S | C=C=CC(CC)C(F)=C=S.F | 75.1